Computed reactant, transition state and product (electronic energies, gas phase; machine-learned potential, ±0.7 kcal/mol)

CC(=O)/C=C/N(C)C.C[O-] → CO.[CH2-]N(C)/C=C/C(C)=O (hydrogen transfer between molecules)

Start (Å)
C 1.04 -0.31 0.10
C 0.10 0.46 0.71
N -1.25 0.31 0.69
C -1.87 -0.90 0.19
C -2.03 1.04 1.66
C 2.44 0.04 0.23
C 2.84 1.31 0.98
O 3.34 -0.65 -0.24
H 0.77 -1.17 -0.51
H 0.41 1.33 1.28
H -2.02 -1.60 1.01
H -1.28 -1.40 -0.61
H -2.86 -0.64 -0.22
H -1.52 1.96 1.94
H -3.00 1.30 1.23
H -2.21 0.45 2.57
H 2.37 2.20 0.56
H 2.56 1.25 2.04
H 3.92 1.41 0.91
C -0.47 -1.22 -2.86
O -0.46 -2.21 -1.94
H -1.03 -0.29 -2.54
H 0.54 -0.83 -3.14
H -0.94 -1.50 -3.83

Saddle point (Å), 6 kcal/mol above the start
C 1.11 -0.28 0.15
C 0.13 0.45 0.76
N -1.19 0.23 0.78
C -1.80 -0.97 0.20
C -2.01 1.04 1.64
C 2.49 0.13 0.21
C 2.87 1.39 0.98
O 3.40 -0.50 -0.33
H 0.87 -1.17 -0.42
H 0.42 1.34 1.32
H -1.88 -1.73 1.00
H -1.20 -1.62 -0.94
H -2.83 -0.69 -0.06
H -1.48 1.95 1.95
H -2.92 1.34 1.11
H -2.32 0.49 2.53
H 2.37 2.27 0.57
H 2.59 1.31 2.03
H 3.94 1.51 0.90
C -0.63 -1.20 -2.86
O -0.79 -2.18 -1.89
H -1.11 -0.25 -2.56
H 0.43 -0.97 -3.05
H -1.08 -1.49 -3.82

Product (Å), -1 kcal/mol from the start
C 1.44 -0.69 0.35
C 0.34 0.07 0.76
N -0.91 -0.35 0.86
C -1.41 -1.64 0.42
C -1.95 0.59 1.21
C 2.75 -0.15 0.29
C 2.97 1.32 0.68
O 3.75 -0.80 -0.06
H 1.32 -1.72 0.05
H 0.48 1.11 1.01
H -0.60 -2.37 0.44
H -2.17 -1.09 -1.15
H -2.20 -1.94 1.11
H -1.50 1.55 1.47
H -2.64 0.71 0.37
H -2.51 0.21 2.07
H 2.39 1.99 0.04
H 2.68 1.50 1.71
H 4.03 1.54 0.56
C -1.33 0.13 -2.40
O -2.47 -0.55 -1.95
H -1.30 1.17 -2.04
H -0.41 -0.36 -2.06
H -1.31 0.16 -3.50

Changing bonds at start, saddle and product (Å; atoms numbered as listed): C4–H12 1.12, 1.45, 1.82; H12–O21 1.75, 1.17, 1.02


C#CSC1(F)CCC1=O → FC1=C(OC=C=S)CC1 ([3,3] sigmatropic shift)

Start (Å)
C 1.38 -2.26 2.17
C 0.72 -2.02 1.18
S -0.17 -1.74 -0.22
C -0.78 -0.07 0.12
F -1.71 -0.06 1.10
C -1.13 0.61 -1.22
C 0.26 1.30 -1.24
C 0.40 0.93 0.24
O 1.03 1.34 1.17
H 1.95 -2.47 3.04
H -1.38 -0.04 -2.04
H -1.94 1.33 -1.05
H 0.99 0.78 -1.86
H 0.29 2.37 -1.44

Saddle point (Å), 40 kcal/mol above the start
C 1.59 -1.21 1.65
C 0.86 -2.01 0.99
S -0.40 -2.09 0.00
C -1.17 0.17 0.22
F -2.21 -0.00 1.01
C -1.16 0.67 -1.20
C 0.37 0.90 -0.99
C 0.16 0.54 0.48
O 0.93 0.42 1.47
H 2.41 -1.07 2.32
H -1.43 -0.06 -1.96
H -1.73 1.59 -1.34
H 1.02 0.22 -1.54
H 0.69 1.93 -1.14

Product (Å), 16 kcal/mol from the start
C 1.46 -1.14 1.41
C 1.10 -2.09 0.58
S 0.69 -3.22 -0.42
C -1.30 0.77 0.45
F -2.29 0.89 1.32
C -1.26 1.09 -1.02
C 0.25 0.66 -0.93
C -0.02 0.40 0.54
O 0.79 0.06 1.57
H 2.31 -1.25 2.06
H -1.88 0.45 -1.65
H -1.40 2.13 -1.27
H 0.49 -0.22 -1.53
H 0.95 1.46 -1.14

Bond lengths, start to saddle to product (Å; atoms in order): S3–C4 1.80, 2.40, 4.55; C1–O9 3.75, 1.77, 1.38